Lowest calculated barriers found (electronic energies, gas phase; products apart; ±0.016 eV)

# COC(=O)CC(O)CO
- CO[C@@]1(O)C[C@@H](O)CO1: Ea = 2.04 eV; energy change 0.60 eV
- C=C(O)OC.O=CCO: Ea = 2.06 eV; energy change 1.87 eV
- CO.O=C1CC(O)CO1: Ea = 2.32 eV; energy change 0.67 eV
- CO[C@@]1(O)C[C@@H](CO)O1: Ea = 2.40 eV; energy change 1.13 eV
- CO[C@@]1(O)C[C@H](CO)O1: Ea = 2.56 eV; energy change 1.11 eV
- COC(=O)/C=C/CO.O: Ea = 2.89 eV; energy change 0.75 eV
- COC(=O)C/C=C/O.O: Ea = 3.49 eV; energy change 0.66 eV
- CO.O=C=CC(O)CO: Ea = 3.64 eV; energy change 1.93 eV